Isomers by computed energy, kcal/mol (electronic energies, gas phase; best shapes found)

isomer,energy
C=C/C(CSN)=C(\C)O,0
C=C(O)/C(=C\C)CSN,7 ± 1
C=C(O)C(=C)C(C)[NH2+][S-],21 ± 1

isomer,energy
C=NCO[Si](C)(C)S,0
CN1COC[Si]1(C)S,16 ± 1
C[SiH]1COCN1CS,45 ± 1
C=NCOC[SiH](C)S,49 ± 1

isomer,energy
CC1(C)CCCC1(F)CN,0
CC(C)C1(F)CCCNC1,3 ± 1
C=CCC(F)(CN)C(C)C,19 ± 1

isomer,energy
C=C(C(C)C)N(C)C,0
CC(C)=C(C)N(C)C,2 ± 1
C[C@H]1C[C@@]1(C)N(C)C,8 ± 1

isomer,energy
S=C=C1C=C(Br)C=NO1,0
S=C1C2=CC1(Br)C=NO2,52 ± 1
O=[N+]=CC1(Br)C=C=C1[S-],74 ± 2

isomer,energy
C=C/C=N/C,0
C=N/C=C/C,1 ± 1
C=N/C=C\C,1 ± 1
CC=C=NC,9 ± 1
C=C=CNC,20 ± 1
CN1C=CC1,22 ± 1

isomer,energy
COC(=O)C(C)Cl,0
COC(=CCl)OC,41 ± 1
CO/C=C(/Cl)OC,47 ± 1
CO/C(=[C-]\Cl)[OH+]C,120 ± 1

isomer,energy
N#Cc1ccc(/C=C/C=N\CC=O)cc1,0
N#Cc1ccc(/C=C/C=N\C2CO2)cc1,17 ± 1
N#Cc1ccc(C/C=C\N=C2\CO2)cc1,22 ± 1

isomer,energy
Br/N=C\C=C\Cc1ccccc1,0
Br/N=C\C/C=C/c1ccccc1,2 ± 1
BrN[C]/C=C/Cc1ccccc1,21 ± 1

isomer,energy
CCN=C=C=CC(C)O,0
CCN=C=C=CCCO,3 ± 1
C/C=N\[C]/C=C\CCO,9 ± 1
C/C=N\[C]/C=C/CCO,9 ± 1